Lowest calculated barriers found (gas phase, electronic energies; relative to separate molecules; ±9 kJ/mol)

{
  "reactant": "C1=CCN=CC1.S=NC1C=C1S",
  "reactions_kj_mol": [
    {
      "product": "SC1=CC1NSN1C=CC=CC1",
      "barrier": 72,
      "reaction_energy": -129,
      "type": "addition"
    },
    {
      "product": "S=N[C@@H]1C(=S)[C@H]1[C@@H]1CCC=NC1",
      "barrier": 113,
      "reaction_energy": -146,
      "type": "addition"
    }
  ]
}